Calculated reaction path (electronic energies, gas phase; ±0.6 kcal/mol)

O=N[C@H]1[C@@H](F)[C@@H]2O[C@H]12 → O=C[C@@H]1[C@H](F)[C@@H]1N=O

Start (Å)
O 0.262 -2.577 1.379
N -0.340 -1.773 0.711
C 0.367 -0.476 0.608
C 0.599 -0.108 -0.900
F 0.231 -1.112 -1.755
C -0.445 0.994 -0.756
O 0.092 1.840 0.263
C -0.636 0.678 0.664
H 1.219 -0.446 1.283
H 1.602 0.227 -1.154
H -1.097 1.425 -1.499
H -1.481 0.811 1.320

Saddle point (Å), 51.4 kcal/mol above the start
O -0.238 -2.854 0.928
N -0.585 -1.887 0.312
C 0.264 -0.673 0.638
C 0.709 0.018 -0.637
F 0.661 -0.742 -1.761
C -0.539 1.102 -0.631
O -0.170 2.339 -0.543
C -0.599 0.534 0.785
H 1.005 -0.928 1.389
H 1.643 0.559 -0.560
H -1.292 0.777 -1.357
H -0.488 1.237 1.604

Product (Å), -21.4 kcal/mol from the start
O -0.971 -2.544 0.886
N -0.720 -1.628 0.134
C 0.317 -0.760 0.641
C 1.193 -0.116 -0.384
F 1.012 -0.462 -1.683
C -1.042 1.144 -0.529
O -1.593 2.197 -0.317
C 0.151 0.726 0.260
H 0.715 -1.020 1.613
H 2.233 0.042 -0.142
H -1.383 0.460 -1.316
H 0.464 1.441 1.005

Changing bonds at start, saddle and product (Å; atoms numbered as listed): C4–C6 1.53, 1.65, 2.57; O7–C8 1.43, 2.28, 2.35; C4–C8 2.14, 2.00, 1.49


O=C(CO)OC1C=NCS1 → C=NC(C=S)OC(=O)CO

Start (Å)
O -2.000 -0.057 0.698
C -1.338 0.703 0.035
C -1.943 1.752 -0.862
O -3.340 1.705 -0.803
O -0.002 0.724 0.004
C 0.649 -0.213 0.907
C 0.714 -1.565 0.232
N 1.822 -2.000 -0.200
C 2.931 -1.126 0.091
S 2.349 0.244 1.168
H -1.589 1.581 -1.880
H -1.571 2.728 -0.541
H -3.562 0.997 -0.187
H 0.085 -0.224 1.835
H -0.204 -2.117 0.068
H 3.702 -1.676 0.624
H 3.343 -0.748 -0.841

Saddle point (Å), 48.0 kcal/mol above the start
O -1.953 -0.071 0.488
C -1.224 0.398 -0.376
C -1.784 1.342 -1.421
O -3.153 1.560 -1.218
O 0.052 0.160 -0.498
C 0.716 -0.347 1.704
C 0.611 -1.204 0.483
N 1.793 -1.660 0.103
C 2.812 -0.811 0.326
S 2.193 0.186 2.087
H -1.598 0.904 -2.406
H -1.230 2.281 -1.367
H -3.386 1.011 -0.457
H -0.178 -0.066 2.244
H -0.262 -1.832 0.380
H 3.782 -1.248 0.541
H 2.859 0.106 -0.267

Product (Å), 24.3 kcal/mol from the start
O -1.972 -0.307 0.364
C -1.147 0.298 -0.274
C -1.502 1.306 -1.337
O -2.890 1.435 -1.456
O 0.177 0.172 -0.130
C 0.687 -0.069 2.170
C 0.631 -0.804 0.850
N 1.869 -1.403 0.498
C 2.472 -1.059 -0.563
S 2.012 0.240 3.026
H -1.058 0.980 -2.280
H -1.044 2.260 -1.067
H -3.279 0.818 -0.824
H -0.290 0.280 2.497
H -0.127 -1.585 0.911
H 3.411 -1.548 -0.790
H 2.099 -0.305 -1.250

Changing bonds at start, saddle and product (Å; atoms numbered as listed): O5–C6 1.45, 2.36, 2.37; C9–S10 1.84, 2.12, 3.84; O5–C7 2.41, 1.77, 1.46


C=CC(=O)N(C)OC → C=C/C(O)=N\C.C=O (loss of formaldehyde)

Start (Å)
C -1.518 0.052 2.618
C -1.050 -0.404 1.457
C -0.095 0.427 0.671
O 0.496 1.373 1.150
N 0.156 -0.026 -0.616
C -0.882 -0.546 -1.486
O 0.958 0.840 -1.369
C 2.330 0.583 -1.091
H -1.214 1.024 2.979
H -2.203 -0.533 3.213
H -1.335 -1.379 1.089
H -0.416 -1.141 -2.266
H -1.565 -1.168 -0.920
H -1.440 0.272 -1.945
H 2.561 0.819 -0.054
H 2.573 -0.456 -1.312
H 2.881 1.244 -1.753

Saddle point (Å), 47.8 kcal/mol above the start
C -1.494 1.152 1.889
C -1.180 0.138 1.079
C 0.221 -0.149 0.720
O 1.157 0.578 1.182
N 0.601 -1.071 -0.171
C -0.408 -1.831 -0.879
O 0.959 0.183 -1.570
C 1.733 1.168 -1.184
H -0.718 1.786 2.295
H -2.520 1.360 2.151
H -1.951 -0.505 0.681
H 0.076 -2.330 -1.712
H -0.800 -2.592 -0.201
H -1.227 -1.221 -1.259
H 1.690 1.093 0.070
H 2.798 1.061 -1.407
H 1.300 2.163 -1.316

Product (Å), -18.2 kcal/mol from the start
C -1.449 1.361 1.955
C -1.096 0.392 1.108
C 0.300 -0.005 0.887
O 1.186 0.742 1.592
N 0.751 -0.926 0.140
C -0.158 -1.760 -0.629
O 0.518 0.386 -3.035
C 1.218 0.863 -2.176
H -0.709 1.905 2.523
H -2.489 1.619 2.093
H -1.845 -0.151 0.553
H 0.389 -2.179 -1.468
H -0.518 -2.587 -0.015
H -1.015 -1.219 -1.033
H 2.048 0.355 1.401
H 2.251 0.523 -2.018
H 0.858 1.664 -1.514

Changing bonds at start, saddle and product (Å; atoms numbered as listed): N5–O7 1.40, 1.91, 3.44; C8–H15 1.09, 1.26, 3.71; O4–H15 2.45, 1.34, 0.96